Lowest calculated barriers found (electronic energies, gas phase; reactants and products apart; machine-learned potential, ±0.03 eV)

**C=C[C@@H]1C(=O)CO[C@]1(N)O**
- C=CC(C(N)=O)C(=O)CO: barrier 1.49 eV; reaction energy -0.40 eV
- C=CC1C(=O)COC1=O.N: barrier 1.79 eV; reaction energy 0.10 eV
- C=CC(C(=N)O)C(=O)CO: barrier 1.97 eV; reaction energy 0.17 eV
- C=CC1C(=N)OCC1=O.O: barrier 2.26 eV; reaction energy 0.53 eV
- C=CCC(=O)COC(=N)O: barrier 3.02 eV; reaction energy 0.35 eV
- N[C@@]12OCC[C@@H]1C(=O)CO2: barrier 3.34 eV; reaction energy -0.43 eV


**CC(=S)C(=O)S.SC1(Cl)ONS1**
- C[C@@](S)(S[C@@]1(Cl)ONS1)C(=O)S: barrier 1.15 eV; reaction energy -0.72 eV